Isomers by computed energy, kJ/mol (gas phase, no zero-point energy; best shapes found; from a machine-learned potential)

isomer,energy
CO[C@@H](S)[C@@](F)(OC)B(C)F,0
CO[C@](C)(BF)[C@H](S)OCF,51 ± 3
CB[C@](F)(OC)[C@H](S)OCF,200 ± 3

isomer,energy
SCN1C=C(Cl)CC1,0
SC/N=C/C1(Cl)CC1,63 ± 2
CCC(Cl)=C=NCS,75 ± 2
[S-]C/[NH+]=C/C1(Cl)CC1,168 ± 2

isomer,energy
CSC1=CC(O)CC1,0
CC/C(=C\C=O)SC,19 ± 2
C=C(CCC=O)SC,38 ± 2
CS[C@H]1CC[C@@H]2O[C@@H]21,57 ± 2
C=C(O)CC(=C)SC,72 ± 2

isomer,energy
C/C=C\C#CC1=NOC(C)O1,0
C=CCC#CC1=NOC(C)O1,25 ± 3
C=CC=C=C=C1NOC(C)O1,102 ± 3
C=CC=C=C=C=NOC(C)O,143 ± 3
C=CCC#C[C-]1NOC(C)=[O+]1,275 ± 9

isomer,energy
COP(Cl)[C@H]1C[C@H](C)[C@@H](C)O1,0
CCOC1CCCCOP1Cl,9 ± 3
C=CCC(OCC)P(Cl)OC,94 ± 3

isomer,energy
CCC1C[SiH2]BC1=C=O,0
CCC1=C(C=O)B[SiH2]C1,36 ± 3
CCC1=C(C#[O+])[BH2-][SiH2]C1,97 ± 3

isomer,energy
OCCP(F)/N=C/F,0
OCCP(F)/N=C\F,6 ± 2
FCN1OCCP1F,119 ± 2
C=CP(F)N(O)CF,173 ± 2
[CH2-]N1OCC[P+]1(F)F,180 ± 2

isomer,energy
C[C@H]1OCN(P)[C@@H](C)[C@@H]1O,0
CCOCN(P)C(C)C=O,63 ± 3
CCN(P)COC(C)C=O,63 ± 3
C=C[C@@H](O)[C@H](C)N(P)CO,69 ± 3
C=C[C@H](O)[C@@H](C)OCNP,74 ± 3
[CH2-][N+]1=[PH2]OC(C)C(O)C1C,210 ± 3

isomer,energy
COC/C(C)=C(\C)C=O,0
CC(C=O)C1(C)COC1,11 ± 2
C/C(=C/O)C1(C)COC1,43 ± 2

isomer,energy
CC[C@H](C)C(=N)[C@H](C)CCl,0
CC/C(C)=C(/N)C(Cl)CC,6 ± 3
CC/C(C)=C(/N)C(C)CCl,16 ± 3
CC[C@H](C)[C@@]1(N)C[C@@H]1CCl,55 ± 3